Lowest calculated barriers found (gas phase, no zero-point energy; reactants and products apart; closed-shell steps only; from a machine-learned potential)

reaction, barrier, reaction energy (kcal/mol)
CC(C)/C=N/N.CC1NSC1=O >> CC(C)[C@@H](N=N)O[C@@H]1SN[C@H]1C  56.5 ± 0.9  11.0 ± 0.8
CC(C)/C=N/N.CC1NSC1=O >> CCNSC(=O)N/N=C/C(C)C  66.6 ± 0.8  -28.4 ± 0.8
CC[C@@]1(C=O)ONC[C@@H]1C >> C=C.CC1CNO/C1=C\O  61.9 ± 0.7  33.2 ± 0.7
CC[C@@]1(C=O)ONC[C@@H]1C >> C/C=C/NO/C(=C\O)CC  69.1 ± 0.7  21.5 ± 0.7
CC[C@@]1(C=O)ONC[C@@H]1C >> CC.CC1CNOC1=C=O  79.7 ± 0.8  34.7 ± 0.7
CC[C@@]1(C=O)ONC[C@@H]1C >> CC[C@@]12ON(C[C@@H]1C)[C@H]2O  87.3 ± 0.8  12.8 ± 0.7
C[C@@H]1SC[C@H]2N=C12 >> CC1[C]N=CCS1  44.0 ± 2.1  10.7 ± 0.5
C[C@@H]1SC[C@H]2N=C12 >> C1CC2=NC2CS1  87.3 ± 2.1  -9.3 ± 0.5
CO[C@@H]1[C@H](C)C[C@@H]1[SiH3] >> C=CC.CO/C=C\[SiH3]  63.7 ± 2.1  18.0 ± 0.6
CCC(C)=C=C=CCl >> C=C.CC#C/C=C/Cl  52.0 ± 0.6  17.8 ± 0.6
CCC(C)=C=C=CCl >> C=C(C#CCCl)CC  61.7 ± 0.6  -6.3 ± 0.6
CCC(C)=C=C=CCl >> C/C=C(/C)C#CCCl  65.8 ± 0.6  -9.4 ± 0.6
CCC(C)=C=C=CCl >> CC1(C#CCCl)CC1  76.5 ± 0.6  1.1 ± 0.6
C[C@@H]1C[C@@](C)(F)C[C@]1(P)Cl >> C[C@@H]1C[C@@](C)(F)C=C1P.Cl  43.5 ± 0.7  16.4 ± 0.7
C[C@@H]1C[C@@](C)(F)C[C@]1(P)Cl >> C[C@@H]1C[C@@](C)(F)CC1=P.Cl  44.1 ± 0.7  15.6 ± 0.7
C[C@@H]1C[C@@](C)(F)C[C@]1(P)Cl >> CC1=C[C@](P)(Cl)[C@H](C)C1.F  54.8 ± 0.7  14.1 ± 0.7
C[C@@H]1C[C@@](C)(F)C[C@]1(P)Cl >> C=C1C[C@@H](C)[C@@](P)(Cl)C1.F  57.5 ± 0.7  18.1 ± 0.7
C[C@@H]1C[C@@](C)(F)C[C@]1(P)Cl >> CC1=C[C@@H](C)[C@@](P)(Cl)C1.F  60.4 ± 0.7  16.2 ± 0.7
CP1CC1Cl.NC=C1COC1 >> CP1CC(Cl)C/C(=C\N)CO1  65.2 ± 0.8  -74.8 ± 0.8
COC1=C(C)CO1 >> C=C(C)C(=O)OC  22.0 ± 0.3  -44.1 ± 0.3
COC1=C(C)CO1 >> COC1=[O+][CH-]C1C  68.5 ± 0.3  46.7 ± 0.3
NC[C@@]1(O[SiH3])SC[C@@H]1O >> NCC(=O)C(O)CS[SiH3]  35.1 ± 0.6  3.8 ± 0.6
NC[C@@]1(O[SiH3])SC[C@@H]1O >> N/C=C(\O[SiH3])C(O)CS  53.9 ± 0.7  2.1 ± 0.6
NC[C@@]1(O[SiH3])SC[C@@H]1O >> C=CO.NCC(=S)O[SiH3]  63.1 ± 0.6  17.5 ± 0.6
NC[C@@]1(O[SiH3])SC[C@@H]1O >> NC/C(O[SiH3])=C(/O)CS  83.7 ± 0.6  5.4 ± 0.6
NC[C@@]1(O[SiH3])SC[C@@H]1O >> CSC(C=O)(CN)O[SiH3]  86.4 ± 0.7  0.8 ± 0.6
C#CC(C)(CC)CCCl >> C=C.C=C=C(C)CCCl  59.6 ± 0.6  25.4 ± 0.7
C#CC(C)(CC)CCCl >> C=C=C(C)CC.C=CCl  60.2 ± 0.6  23.4 ± 0.6
C#CC(C)(CC)CCCl >> C#CC(C)(C=C)CC.Cl  61.9 ± 0.6  19.2 ± 0.6
C#CC(C)(CC)CCCl >> C=C1[C@@H](C)[C@]1(C)CCCl  102.4 ± 0.6  2.9 ± 0.6
C=C([SiH3])CC(CC)CO >> CC[C@@H]1CO[C@](C)([SiH3])C1  55.0 ± 0.6  -9.4 ± 0.7
C=C([SiH3])CC(CC)CO >> C/C=C/CO.C=C(C)[SiH3]  55.6 ± 0.6  21.6 ± 0.6
C=C([SiH3])CC(CC)CO >> C=C(CC(C)CC)[SiH2]O  70.6 ± 0.6  -43.4 ± 0.6
C=C([SiH3])CC(CC)CO >> C[C@@H]1C[C@@H]([SiH3])C[C@H]1CO  97.2 ± 0.6  -15.7 ± 0.6
C=C1OCSC1Cl >> Cl[C@@]12C[C@@H]1SCO2  49.2 ± 2.1  12.0 ± 0.5
C=C1OCSC1Cl >> O=C1CCSC1Cl  58.3 ± 2.1  -20.8 ± 0.5
C=C1OCSC1Cl >> C/C(=C\Cl)OC=S  71.3 ± 2.1  5.8 ± 0.5
C=C1OCSC1Cl >> C=[O+]C(=C)C([S-])Cl  75.7 ± 2.1  71.0 ± 2.1